Isomers by computed energy, kJ/mol (gas phase, electronic energies; best shapes found)

O=CCC(=O)C(O)c1ccc(F)cc1  0
O=C1C[C@@H](O)[C@H]2C=C(F)C=CC2=C1O  22 ± 4
O=C1CC(=O)[C@@H]2C=C(CC=C2F)[C@@H]1O  168 ± 4

Cc1ccc(CC(=O)CO)cc1  0
Cc1ccc(/C=C(/O)CO)cc1  47 ± 2
CC1=CCC2(C=C1)CC(=O)CO2  103 ± 2
CC1=C[C@@H]2OCC(=O)C[C@H]2C=C1  108 ± 2

C/C(CF)=N/C#N  0
C=C(CF)NC#N  19 ± 2
N#CNC1(F)CC1  49 ± 2
C=C1NC(=N)C1F  62 ± 2
C=C1N[C]NC1F  68 ± 2
C=C(CF)N1C=N1  274 ± 2

C=C(C)CC(=O)C(O)c1cccs1  0
O=C(CC1CC1)C(O)c1cccs1  35 ± 4
O/C(=C\C1CC1)C(O)c1cccs1  80 ± 4

CCC(O)C(C)=O  0
C=C(O)C(O)CC  54 ± 1
CC/C(O)=C(/C)O  59 ± 1
CC[C@@H]1O[C@]1(C)O  81 ± 1

CC1=NC(F)(F)NC1C  0
C[C@@H]1N=C(F)N[C@@]1(C)F  7 ± 3
C[C@@H]1NC(F)=N[C@@]1(C)F  15 ± 3
C=CC(C)(F)NC(=N)F  71 ± 3

O=C1CNCC1S  0
OC1=C(S)CNC1  32 ± 2
OC1=CNCC1S  44 ± 2
O[C@@]12CNC[C@@H]1S2  55 ± 2
CNCC1SC1=O  80 ± 2
[O-]C1=C(S)C[NH2+]C1  148 ± 2
O[C@@]12CN1C[C@@H]2S  165 ± 2

CC(=O)C(O)CN  0
C=C(O)C(O)CN  43 ± 2
C/C(O)=C(\O)CN  46 ± 2
C[C@@]1(O)O[C@@H]1CN  85 ± 2

CSN1SSC1(C)SC  0
CS/C(C)=[N+](\SC)S[S-]  10 ± 3
CS/C(C)=[N+](/SC)S[S-]  22 ± 3

O/C=C\c1ncon1  0
O/N=c1/ccocn1  87 ± 2
O=NC1C=COC=N1  193 ± 2
O=NC1=NCOC=C1  207 ± 9
O=N[C@@]12C[C@@H]1OC=N2  233 ± 2
O=NC1=N[C@@H]2O[C@@H]2C1  254 ± 9